Reactions found by calculation (electronic energies, gas phase; machine-learned potential, ±0.5 kcal/mol)

CCC[C@@:1]12[O:2][C@@H:3]1[C@@H:4]2C>>CCC[C:1](=[O:2])/[CH:3]=[CH:4]/C
broken C1–C4, O2–C3
reaction energy -59 kcal/mol   activation energy 18 kcal/mol

CCC[C@@:1]12[O:2][C@@H:3]1[C@@H:4]2C>>CCC/[C:1]([CH:3]=[O:2])=[CH:4]\C
broken C1–O2, C3–C4
reaction energy -57 kcal/mol   activation energy 18 kcal/mol